Isomers by computed energy, kJ/mol (gas phase, no zero-point energy; best shapes found; from a machine-learned potential, ±2 kJ/mol)

isomer,energy
O=C(CS)C(O)CF,0
O=C(CS)C(F)CO,8
O[C@@H](CF)[C@]1(O)CS1,34
O/C(=C/S)C(O)CF,34
O/C(CF)=C(/O)CS,34